Calculated barriers (gas phase, electronic energies; relative to separate molecules; from a machine-learned potential, ±0.7 kcal/mol)

{
 "reactant": "CC(=O)OCS(=O)(=O)Cl.Cl",
 "reactions_kcal_mol": [
  {
   "product": "CC(O)(Cl)OCS(=O)(=O)Cl",
   "barrier": 28.2,
   "type": "addition"
  },
  {
   "product": "CC(=O)OCS(=O)(O)(Cl)Cl",
   "barrier": 31.5,
   "type": "addition"
  },
  {
   "product": "CC(=O)Cl.O=S(=O)(Cl)CO",
   "barrier": 36.2
  }
 ]
}

{
 "reactant": "C=COC(=O)F.OC1=CN1CBr",
 "reactions_kcal_mol": [
  {
   "product": "C=COC([O-])(F)[N+]1(CBr)C=C1O",
   "barrier": -1.7,
   "type": "addition"
  }
 ]
}

{
 "reactant": "C=CCC1=NCNC1=O",
 "reactions_kcal_mol": [
  {
   "product": "C=CCc1[nH]c[nH+]c1[O-]",
   "barrier": 54.8,
   "type": "[1,2] hydrogen shift"
  },
  {
   "product": "C=CCC1=C([O-])[NH2+]C=N1",
   "barrier": 74.7,
   "type": "[1,2] hydrogen shift"
  },
  {
   "product": "C=CC/C=N/CN=C=O",
   "barrier": 92.2
  },
  {
   "product": "C1COC2=NCN=C2C1",
   "barrier": 101.7
  },
  {
   "product": "C=CCC(=N)C(=O)N=C",
   "barrier": 107.5
  }
 ]
}

{
 "reactant": "Cl.O=S(=O)(Cl)COc1ccccc1",
 "reactions_kcal_mol": [
  {
   "product": "ClCOc1ccccc1.O=S(O)Cl",
   "barrier": 34.2
  },
  {
   "product": "O=S(=O)(Cl)COC1(Cl)C=CC=CC1",
   "barrier": 41.8,
   "type": "addition"
  },
  {
   "product": "O=S(=O)(Cl)COC1=CC=CC(Cl)C1",
   "barrier": 48.3,
   "type": "addition"
  },
  {
   "product": "O=S(=O)(Cl)COC1=CC=CCC1Cl",
   "barrier": 49.6,
   "type": "addition"
  }
 ]
}

{
 "reactant": "C/C=C(/O)[SiH3].CSC1=N[SiH2]1",
 "reactions_kcal_mol": [
  {
   "product": "CS[C@]1([C@@H](C)C(=O)[SiH3])N[SiH2]1",
   "barrier": 22.7,
   "type": "addition"
  },
  {
   "product": "CS[C@H]1[SiH2]N1[C@@H](C)C(=O)[SiH3]",
   "barrier": 35.9,
   "type": "addition"
  },
  {
   "product": "CC[C@](O)([SiH3])[Si@H]1N=C1SC",
   "barrier": 36.9,
   "type": "addition"
  },
  {
   "product": "CS[C@]1([C@H](C)C(O)=[SiH2])N[SiH2]1",
   "barrier": 44.1,
   "type": "addition"
  },
  {
   "product": "C/C=C(\\[SiH3])OC1=N[SiH2]1.CS",
   "barrier": 60.0
  }
 ]
}

{
 "reactant": "CC[C@H]([SiH3])C1=C(N)[C@@]1(C)F",
 "reactions_kcal_mol": [
  {
   "product": "CCC([SiH3])C1=C(C)C1=N.F",
   "barrier": 27.8,
   "type": "loss of hydrogen fluoride"
  },
  {
   "product": "CCC([SiH3])/C([C]N)=C(/C)F",
   "barrier": 39.2,
   "type": "ring opening"
  },
  {
   "product": "C=C.C[C@]1(F)/C(=C\\[SiH3])[C@@H]1N",
   "barrier": 64.6,
   "type": "loss of ethylene"
  },
  {
   "product": "CCC([SiH3])/C(C=N)=C(\\C)F",
   "barrier": 78.9
  },
  {
   "product": "C.CC/C([SiH3])=C1C(N)=C\\1F",
   "barrier": 95.6,
   "type": "loss of methane"
  },
  {
   "product": "C.CCC([SiH3])C1=C(F)C1=N",
   "barrier": 103.5,
   "type": "loss of methane"
  }
 ]
}